Calculated reactions, lowest barriers found (gas phase, no zero-point energy; products apart; closed-shell steps only; machine-learned potential)

C=C(CC)SCC(C)N
* C=C(C)N.CCC(C)=S, barrier 48 ± 1 kcal/mol, ΔE 13 ± 1 kcal/mol
* CC[C@@]1(C)N[C@H](C)CS1, barrier 56 ± 1 kcal/mol, ΔE -17 ± 1 kcal/mol
* C=CCSC(=C)CC.N, barrier 77 ± 1 kcal/mol, ΔE 19 ± 1 kcal/mol  (loss of ammonia)
* C=C=CC.CC(N)CS, barrier 89 ± 1 kcal/mol, ΔE 35 ± 1 kcal/mol

---

O=CC1CC2=C1NCC2
* C=C1CCN/C1=C/C=O, barrier 24 ± 1 kcal/mol, ΔE -30 ± 1 kcal/mol  (ring opening)
* O[C@@H]1[C@H]2C[C@@]13CCN=C23, barrier 49 ± 1 kcal/mol, ΔE 23 ± 1 kcal/mol
* OCC1C=C2CCN=C21, barrier 67 ± 1 kcal/mol, ΔE 6 ± 1 kcal/mol
* O[C@@H]1[C@@H]2C=C3CCN[C@@]312, barrier 68 ± 1 kcal/mol, ΔE 34 ± 1 kcal/mol
* O=C[C@@H]1C[C@]23CCN2[C@H]13, barrier 78 ± 2 kcal/mol, ΔE 20 ± 1 kcal/mol

---

CCC1(N)C=CCC1
* CCC1=CC=CC1.N, barrier 56 ± 1 kcal/mol, ΔE 11 ± 1 kcal/mol  (loss of ammonia)
* C=C.NC1=CCCC1, barrier 62 ± 1 kcal/mol, ΔE 23 ± 1 kcal/mol  (loss of ethylene)
* CC[C@@]12CCC[C@@H]1N2, barrier 78 ± 1 kcal/mol, ΔE 9 ± 1 kcal/mol
* C=CCCC(=N)CC, barrier 96 ± 1 kcal/mol, ΔE 11 ± 1 kcal/mol
* CC/C=C\C(=N)CC, barrier 97 ± 1 kcal/mol, ΔE 10 ± 1 kcal/mol